Addition: 25 computed examples (gas phase, electronic energies; relative to separate molecules; closed-shell steps only; machine-learned potential)

barrier, reaction energy in kcal/mol
CC=O.O=CO>>CC(O)OC=O  8 ± 1  -14 ± 1
CBC.CC(=O)NC(C)=O>>CB(C)OC(C)NC(C)=O  11 ± 1  -45 ± 1
CC#CC(C)=S.OC=C1CCC1>>CC#CC(C)SC1(C=O)CCC1  14 ± 1  -29 ± 1
Br.O=CCc1ccccc1>>OC(Br)Cc1ccccc1  17 ± 1  -14 ± 1
C=P.O=CCO>>CPO/C=C\O  23 ± 1  -29 ± 1
C=P.CC(=O)C(F)F>>C=C(OPC)C(F)F  24 ± 1  -24 ± 1
NCC=O.O>>NCC(O)O  24 ± 1  -14 ± 1
CO.O=CCF>>COC(O)CF  29 ± 1  -17 ± 1
C=C1CC(=S)O1.C=CCBr>>C=C1CC(S)(C/C=C\Br)O1  29 ± 1  -14 ± 1
CC(=O)c1ccncc1.F>>CC(=O)C1=CC(F)NC=C1  33 ± 1  8 ± 1
C#[N+][O-].O=CCC(=O)O>>O=CCC(=O)O/C=N\O  35 ± 1  -23 ± 1
C=CC=C.CC=O>>C/C=C\CC(C)=O  38 ± 1  -27 ± 1
O=CCBr.c1cc[nH]c1>>O[C@H](CBr)[C@H]1C=CN=C1  39 ± 1  -1 ± 1
C#CCCC=O.C#N>>C#CC/C=C\OC=N  39 ± 1  -1 ± 1
O=CCC1CC1.c1ccoc1>>C1=CC(O/C=C/C2CC2)CO1  44 ± 1  9 ± 1
CC#CC(C)=O.[SiH4]>>C/C=C(\[SiH3])C(C)=O  44 ± 1  -45 ± 1
C=CO.CC(=O)Oc1ccccc1>>CC(=O)OC1=CCC(CC=O)C=C1  46 ± 1  2 ± 1
C=COC.O=CCC(F)F>>COCCO/C=C\C(F)F  50 ± 1  -2 ± 1
C=CC=C.COC(C)=O>>C=C=CCC(C)(O)OC  58 ± 1  16 ± 1
CC(=O)c1ccco1.[SiH4]>>CC(=O)C1([SiH3])CC=CO1  59 ± 1  -7 ± 1
COCCC=O.c1cc[nH]c1>>COCCC(=O)C1CC=CN1  62 ± 1  -5 ± 1
CN.CSCC=O>>CSCC(O)CN  75 ± 1  -18 ± 1
O.O=CCc1ccc(F)cc1>>O=CCC1=C[C@H](O)[C@@H](F)C=C1  80 ± 1  22 ± 1
C=COC.CC(=O)CCO>>C=COCC(C)(O)CCO  81 ± 2  -10 ± 1
C=CN(C)C.CSCC=O>>CSCC(=O)CCN(C)C  88 ± 1  -26 ± 1